Calculated reactions, lowest barriers found (gas phase, no zero-point energy; relative to separate molecules; products apart, ions in contact; closed-shell steps only)

Reactant: CNCCC1CC1
Product: C=CC1CC1.CN
Barrier: 292 ± 2 kJ/mol
Reaction energy: 74 ± 2 kJ/mol

Reactant: CNCCC1CC1
Product: C/C=C/CCNC
Barrier: 301 ± 9 kJ/mol
Reaction energy: -31 ± 2 kJ/mol

Reactant: CNCCC1CC1
Product: C=CCCCNC
Barrier: 302 ± 9 kJ/mol
Reaction energy: -21 ± 2 kJ/mol

Reactant: BrOC1C=NC1.O=C1BNCO1
Product: O[C@]1([C@H]2N=C[C@@H]2OBr)BNCO1
Barrier: 206 ± 4 kJ/mol
Reaction energy: -17 ± 4 kJ/mol

Reactant: BrOC1C=NC1.O=C1BNCO1
Product: BrO[C@H]1C=N[C@H]1O[C@@H]1BNCO1
Barrier: 217 ± 4 kJ/mol
Reaction energy: 40 ± 4 kJ/mol

Reactant: COC(C)(NN)SNN
Product: C/C(=N\N)SNN.CO
Barrier: 223 ± 3 kJ/mol
Reaction energy: 12 ± 3 kJ/mol

Reactant: C=C1CO[C@H]2O[C@@]12C
Product: C=C1COC(=O)C1C
Barrier: 215 ± 8 kJ/mol
Reaction energy: -148 ± 1 kJ/mol

Reactant: C=C1CO[C@H]2O[C@@]12C
Product: C=C1CO[C]C1(C)O
Barrier: 236 ± 1 kJ/mol
Reaction energy: 148 ± 1 kJ/mol

Reactant: C=C1CO[C@H]2O[C@@]12C
Product: C=C1COC(O)C1=C
Barrier: 238 ± 2 kJ/mol
Reaction energy: -39 ± 1 kJ/mol

Reactant: C[C@H]1C[C@]1(F)N=C=O
Product: CC1CC(=O)N=C1F
Barrier: 212 ± 2 kJ/mol
Reaction energy: -94 ± 2 kJ/mol

Reactant: C[C@H]1C[C@]1(F)N=C=O
Product: C=CC/C(F)=N/C=O
Barrier: 253 ± 3 kJ/mol
Reaction energy: 14 ± 2 kJ/mol

Reactant: C[C@H]1C[C@]1(F)N=C=O
Product: C=C(N=C=O)C(C)F
Barrier: 260 ± 2 kJ/mol
Reaction energy: -48 ± 2 kJ/mol

Reactant: C[C@H]1C[C@]1(F)N=C=O
Product: C=C(C)/C(F)=N\C=O
Barrier: 261 ± 9 kJ/mol
Reaction energy: 0 ± 2 kJ/mol

Reactant: C[C@H]1C[C@]1(F)N=C=O
Product: C=C(F)C(C)OC#N
Barrier: 281 ± 2 kJ/mol
Reaction energy: 71 ± 2 kJ/mol

Reactant: C[C@H]1C[C@]1(F)N=C=O
Product: CC1C=C1N=C=O.F
Barrier: 322 ± 2 kJ/mol
Reaction energy: 156 ± 2 kJ/mol

Reactant: C[C@H]1C[C@]1(F)N=C=O
Product: CC1=C(F)C1.N#CO
Barrier: 344 ± 2 kJ/mol
Reaction energy: 295 ± 2 kJ/mol

Reactant: CSC1=CCNN1C
Product: CSC1=[N+](C)[N-]CC1
Barrier: 207 ± 2 kJ/mol
Reaction energy: 29 ± 2 kJ/mol

Reactant: CSC1=CCNN1C
Product: C=N/C(=C\CN)SC
Barrier: 298 ± 2 kJ/mol
Reaction energy: -41 ± 2 kJ/mol

Reactant: CSC1=CCNN1C
Product: CC1CNN(C)C1=S
Barrier: 298 ± 9 kJ/mol
Reaction energy: -97 ± 2 kJ/mol

Reactant: CSC1=CCNN1C
Product: C=NN(C)C(=C)SC
Barrier: 399 ± 9 kJ/mol
Reaction energy: 48 ± 2 kJ/mol

Reactant: C[C@]1(N)CCC[C@@H]1Cl
Product: C[C@]12CCC[C@H]1[NH2+]2.[Cl-]
Barrier: 162 ± 2 kJ/mol
Reaction energy: 153 ± 2 kJ/mol

Reactant: C[C@]1(N)CCC[C@@H]1Cl
Product: CC1([NH3+])CCC[C-]1Cl
Barrier: 286 ± 2 kJ/mol
Reaction energy: 275 ± 2 kJ/mol

Reactant: C[C@]1(N)CCC[C@@H]1Cl
Product: CC1=CCCC1Cl.N
Barrier: 313 ± 2 kJ/mol
Reaction energy: 53 ± 2 kJ/mol

Reactant: C[C@]1(N)CCC[C@@H]1Cl
Product: C=C1CCCC1Cl.N
Barrier: 321 ± 2 kJ/mol
Reaction energy: 74 ± 2 kJ/mol

Reactant: C[C@]1(N)CCC[C@@H]1Cl
Product: C[C@]1([NH3+])[CH-]CC[C@@H]1Cl
Barrier: 354 ± 2 kJ/mol
Reaction energy: 331 ± 2 kJ/mol

Reactant: C[C@]1(N)CCC[C@@H]1Cl
Product: CC(=N)CCCCCl
Barrier: 404 ± 2 kJ/mol
Reaction energy: 41 ± 2 kJ/mol

Reactant: C[C@]1(N)CCC[C@@H]1Cl
Product: CCCC(Cl)C(C)=N
Barrier: 412 ± 2 kJ/mol
Reaction energy: 42 ± 2 kJ/mol

Reactant: C[C@]1(N)CCC[C@@H]1Cl
Product: C.N=C1CCCC1Cl
Barrier: 441 ± 2 kJ/mol
Reaction energy: 64 ± 2 kJ/mol

Reactant: CC(=N)/C=N/C(C)=C1NN1
Product: CC(=N)C1N=C(C)C(=N)N1
Barrier: 67 ± 3 kJ/mol
Reaction energy: -307 ± 3 kJ/mol

Reactant: C=C(O)CC=S.O=C1NN2CN12
Product: O=C(CC=S)CC1(O)NN2CN21
Barrier: 85 ± 4 kJ/mol
Reaction energy: -65 ± 4 kJ/mol

Reactant: CC[C@]1([C@H](Cl)Br)CO1
Product: CC/C(CO)=C(\Cl)Br
Barrier: 264 ± 2 kJ/mol
Reaction energy: -32 ± 2 kJ/mol

Reactant: CC[C@]1([C@H](Cl)Br)CO1
Product: C/C=C(\CO)C(Cl)Br
Barrier: 267 ± 2 kJ/mol
Reaction energy: -34 ± 2 kJ/mol

Reactant: C[C@H]1SC[C@@H]1C(O)O
Product: C[C@H]1SC[C@@H]1C=O.O
Barrier: 200 ± 2 kJ/mol
Reaction energy: 50 ± 2 kJ/mol

Reactant: C[C@H]1SC[C@@H]1C(O)O
Product: C=CC(CS)C(O)O
Barrier: 242 ± 9 kJ/mol
Reaction energy: 19 ± 2 kJ/mol

Reactant: C[C@H]1SC[C@@H]1C(O)O
Product: C=CC(O)O.CC=S
Barrier: 269 ± 9 kJ/mol
Reaction energy: 120 ± 2 kJ/mol

Reactant: C[C@H]1SC[C@@H]1C(O)O
Product: CC1SC/C1=C\O.O
Barrier: 306 ± 2 kJ/mol
Reaction energy: 85 ± 2 kJ/mol

Reactant: N=C1CNSS1.S=CC1NO1
Product: N=C1CNSS1=O.N=CC=S
Barrier: 98 ± 3 kJ/mol
Reaction energy: -98 ± 3 kJ/mol